Isomers by computed energy, kJ/mol (electronic energies, gas phase; best shapes found; from a machine-learned potential)

C=C(/C=C/C1CO1)[N+](=O)[O-] < C=C(/C=C\C1CO1)[N+](=O)[O-] < O=NOC1=C[C@@H]([C@@H]2CO2)C1 < O=[N+]([O-])C1=C[C@@H]([C@@H]2CO2)C1 < O=CCO/[N+]([O-])=C1/C=CC1
0, 4 ± 3, 28 ± 3, 36 ± 3, 42 ± 3

---

CC(=N)C(N)(CCl)C(=N)N < CC1=NN[C@@H](N)[C@@]1(N)CCl < C/C(=N/NC=N)C(N)CCl < C=C1NN[C@@H](N)[C@@]1(N)CCl < C/C(=N/N)C(N)(C=N)CCl
0, 64 ± 3, 114 ± 3, 130 ± 3, 135 ± 3

---

C#CCC1COCN1SS < C#CCC(=C)N(CO)SS < C#C/C=C/COCNSS < C#CCC1COC[NH+]1S[S-]
0, 22 ± 3, 60 ± 3, 62 ± 3

---

C=C(F)/C=C/C(N)=O < O=C1N[C@]2(F)C[C@H]1C2 < NC(=O)C1C=C(F)C1 < N=C(O)C1C=C(F)C1 < N/C(O)=C1\C=C(F)C1 < N[C@@]1(O)[C@@H]2C(F)=C[C@@H]21
0, 37 ± 2, 50 ± 2, 97 ± 2, 158 ± 2, 238 ± 2

---

C=C(C)/C=C1\CCC(O)=N1 < C=C1CC(C(=C)C)C(O)=N1 < C=C(C)CC1=CCC(O)=N1 < C=C(C)CC1C=CC(O)=N1 < C=C(C)CC1=NC(O)=CC1 < C=C1CC2(CCC(O)=N2)C1 < C=C(C)CC1=[NH+]C([O-])=CC1
0, 13 ± 3, 16 ± 3, 18 ± 3, 33 ± 3, 46 ± 3, 102 ± 3

---

CC(C)=C1CCCSN1 < CC(C)C(=N)CCC=S < CC1(C)C2CCCSN21
0, 4 ± 3, 51 ± 3

---

C#CCC(C)C=C=O < C#CC/C=C/C(=C)O < C#CCC1C=C(O)C1 < C=C=CC1(O)C=CC1 < O[C@]12C=C=C[C@H](C1)C2
0, 19 ± 1, 53 ± 1, 73 ± 1, 151 ± 2

---

CC(=O)C1C=CC1 < O=CCC1C=CC1 < OC/C=C1/C=CC1 < C=C/C=C/C1CO1 < C=C/C=C\C1CO1 < C1=C[C@@H]([C@H]2CO2)C1
0, 25 ± 1, 65 ± 1, 66 ± 1, 77 ± 1, 118 ± 1

---

C=CC(=C)S < CCC=C=S < S=C1CCC1 < SC1=CCC1
0, 9 ± 2, 11 ± 2, 35 ± 2

---

CC1C(=O)CC(O)=N/C1=N/O < C[C@@H]1C(=O)C[C@H](O)N=C1N=O < C[C@@H]1C(=O)[C@H]2[C@H](O)N2/C1=N\O < CC1=C(O)CC(O)N=C1N=O < CC(C(=N)N=O)C(=O)CC=O < C=C1O[C@H](O)N=C(N=O)[C@@H]1C
0, 137 ± 3, 148 ± 3, 159 ± 3, 175 ± 9, 202 ± 9